Calculated reaction energies (gas phase, electronic energies; products apart; ±0.3 kcal/mol)

reaction, reaction energy (kcal/mol)
C[BH2-][OH+]CO>>CBOCO.[H][H],-15.3
C[BH2-][OH+]CO>>BOCO.C,-19.0
C[BH2-][OH+]CO>>C=[O+][BH2-]C.O,17.1
C[BH2-][OH+]CO>>CBO.CO,-30.9